Computed reactions, easiest found (electronic energies, gas phase; reactants and products apart; machine-learned potential)

reaction, reaction energy, barrier (kcal/mol)
C#CCC=C=O.NO>>C#CC/C=C(\[O-])[NH2+]O  -5 ± 1  3 ± 1
C#CCC=C=O.NO>>C=C(CC=C=O)ON  -34 ± 1  47 ± 1
NO.O=C=Cc1ccc(F)cc1>>ON/C(O)=C\c1ccc(F)cc1  -15 ± 1  24 ± 1
NO.O=C=Cc1ccc(F)cc1>>NO/C(O)=C/c1ccc(F)cc1  -16 ± 1  30 ± 1
NO.O=C=Cc1ccc(F)cc1>>NOC(=O)Cc1ccc(F)cc1  -37 ± 1  36 ± 1
NO.O=C=Cc1ccncc1>>[O-]/C(=C/c1ccncc1)[NH2+]O  -3 ± 1  0 ± 1
NO.O=C=Cc1ccncc1>>O=C=CC1(NO)C=CN=CC1  15 ± 1  63 ± 1
NO.O=C=CC(F)(F)F>>ON/C(O)=C/C(F)(F)F  -18 ± 1  22 ± 1
NO.O=C=CC(F)(F)F>>NOC(=O)CC(F)(F)F  -39 ± 1  38 ± 1
NO.O=C=CCC(=O)O>>O=C(O)CCC(=O)NO  -43 ± 1  35 ± 1
NO.O=C=CCC(=O)O>>NOC(O)(O)CC=C=O  -3 ± 1  38 ± 1
O=C=CCl.c1c[nH]cn1>>Cl/C=C1/O[C@H]2N=C[C@@H]1N2  3 ± 1  16 ± 1
O=C=CCl.c1c[nH]cn1>>O=C1[C@H](Cl)[C@H]2NC=N[C@@H]12  -11 ± 1  24 ± 1
O=C=CCl.c1c[nH]cn1>>O=C1[C@H](Cl)[C@H]2C=N[C@@H]1N2  -11 ± 1  29 ± 1
O=C=CCl.c1c[nH]cn1>>O=C1[C@H]2N=C[C@H](N2)[C@H]1Cl  -12 ± 1  32 ± 2
O=C=CCl.c1c[nH]cn1>>O=C(CCl)n1ccnc1  -37 ± 1  50 ± 1
O=C=CCl.c1c[nH]cn1>>O=C=C(Cl)C1N=CCN1  3 ± 1  51 ± 1
O=C=CCl.c1c[nH]cn1>>ClC#COC1CN=CN1  32 ± 1  52 ± 1
O=C=CS.c1c[nH]cn1>>O=C(C=S)C1NC=CN1  9 ± 1  26 ± 1
O=C=CS.c1c[nH]cn1>>O=C1S[C@H]1[C@H]1CNC=N1  -6 ± 1  31 ± 1
O=C=CS.c1c[nH]cn1>>O=C(C=S)C1CN=CN1  -6 ± 1  32 ± 1
O=C=CS.c1c[nH]cn1>>O=C1[C@H]2C=N[C@H](N2)[C@H]1S  -5 ± 1  35 ± 1
O=C=CS.c1c[nH]cn1>>O=C=CSC1N=CCN1  5 ± 1  36 ± 1
O=C=CS.c1c[nH]cn1>>O=C=CSC1C=NCN1  3 ± 1  36 ± 1
O=C=CS.c1c[nH]cn1>>O/C(=C/S)C1C=NC=N1  -2 ± 1  44 ± 1
O=C=CCO.c1c[nH]cn1>>O=C(CCO)n1ccnc1  -32 ± 1  38 ± 1
O=C=CCO.c1c[nH]cn1>>C=C=O.C=O.c1c[nH]cn1  18 ± 1  42 ± 1
O=C=CCO.c1c[nH]cn1>>O=C(CCO)C1C=NC=N1  -13 ± 1  42 ± 1
O=C=CCO.c1c[nH]cn1>>O=C(CCO)c1c[nH]cn1  -37 ± 1  52 ± 1
O=C=CCO.c1c[nH]cn1>>OCC#COC1CNC=N1  35 ± 1  55 ± 1
O=C=CCO.c1c[nH]cn1>>O=C=C(CO)C1C=NCN1  3 ± 1  55 ± 1
O=C=CC1CC1.c1c[nH]cn1>>O=C1[C@H]2N=C[C@H](N2)[C@H]1C1CC1  -7 ± 1  40 ± 2
O=C=CC1CC1.c1c[nH]cn1>>O=C(CC1CC1)C1C=NC=N1  -12 ± 1  40 ± 1
O=C=CC1CC1.c1c[nH]cn1>>O=C(C=C1CC1)C1CN=CN1  0 ± 1  43 ± 1
O=C=CC1CC1.c1c[nH]cn1>>O=C(CC1CC1)n1ccnc1  -33 ± 1  50 ± 1
O=C=CC1CC1.c1c[nH]cn1>>O=C=C(C1CC1)C1N=CCN1  4 ± 1  55 ± 1
O=C=CC1CC1.c1c[nH]cn1>>O=C=C[C@H]1C[C@@H]1[C@@H]1C=NCN1  4 ± 1  73 ± 1
O=C=CC(F)(F)F.c1c[nH]cn1>>O/C(=C\C(F)(F)F)C1C=NC=N1  -4 ± 1  27 ± 1
O=C=CC(F)(F)F.c1c[nH]cn1>>O=C1[C@H]2C=N[C@H](N2)[C@H]1C(F)(F)F  -5 ± 1  35 ± 1
O=C=CC(F)(F)F.c1c[nH]cn1>>O=C(CC(F)(F)F)c1cnc[nH]1  -35 ± 1  46 ± 1
O=C=CC(F)(F)F.c1c[nH]cn1>>C1=NCN=C1.OC#CC(F)(F)F  52 ± 1  51 ± 1
O=C=CC(F)(F)F.c1c[nH]cn1>>O/C(=C\C(F)(F)F)n1ccnc1  -16 ± 1  53 ± 1
O=C=Cc1ccc(Cl)cc1.c1c[nH]cn1>>O=C=CC1=C[C@H]2C(Cl)=C[C@@H]1[C@@H]1N=CN[C@@H]12  15 ± 1  41 ± 1
O=C=CB(O)O.c1c[nH]cn1>>O=C(CB(O)O)n1[c-][nH+]cc1  -6 ± 1  36 ± 1
O=C=CB(O)O.c1c[nH]cn1>>OB(O)/C=C(\O)C1C=NC=N1  3 ± 1  37 ± 1
O=C=CB(O)O.c1c[nH]cn1>>O=C=CB(O)OC1CNC=N1  2 ± 1  54 ± 1